Calculated barriers (gas phase, electronic energies; relative to separate molecules; closed-shell steps only)

From NCCC1=NSCN1
→ NC/C=C1/NCSN1: activation energy 238 ± 2 kJ/mol
→ C=[NH+]/C(CCN)=N\[S-]: activation energy 239 ± 2 kJ/mol
→ NCCC1=N[SH+]C[N-]1: activation energy 239 ± 2 kJ/mol
→ C=CC1=NSCN1.N: activation energy 277 ± 2 kJ/mol
→ NC/C=C1\NCSN1: activation energy 298 ± 2 kJ/mol

From C/C(N)=N\[SiH3]
→ CC(=N)N[SiH3]: activation energy 173 ± 1 kJ/mol
→ C=C([NH3+])[N-][SiH3]: activation energy 315 ± 1 kJ/mol
→ C.N=C=N[SiH3]: activation energy 368 ± 1 kJ/mol

From C[C@H]1SN(C)[C@H]1N
→ C=N[C@@H](N)[C@@H](C)S: activation energy 194 ± 9 kJ/mol
→ CNSC(C)C=N: activation energy 207 ± 9 kJ/mol
→ C/N=C\N.CC=S: activation energy 227 ± 2 kJ/mol

From CC(=N)SP.CC(N)CNO
→ C[C@H](N)CNO[C@@](C)(N)SP: activation energy 171 ± 3 kJ/mol